Isomers, calculated energies in eV (gas phase, no zero-point energy; best shapes found; ±0.03 eV)

| isomer | energy |
|---|---|
| O=[N+]([O-])[C@@H]1CCC=C[C@@H]1Cl | 0.00 |
| O=NO[C@@H]1CCC=C[C@@H]1Cl | 0.08 |
| [O-]/[N+](O)=C1\CCC=CC1Cl | 0.50 |
| [O-]/[N+]1=C/C(Cl)/C=C\CCO1 | 1.38 |

| isomer | energy |
|---|---|
| CS[C@@]1(Br)C(F)=NO[C@@H]1F | 0.00 |
| CS/C(F)=C(/Br)C(F)N=O | 1.21 |
| CSC(F)(N=O)/C(Br)=C/F | 1.26 |

| isomer | energy |
|---|---|
| C/C(=C(/Br)C=O)N(P)S | 0.00 |
| CC1(/C(Br)=C\O)PN1S | 0.28 |
| CC1(/C(Br)=C/O)PN1S | 0.31 |
| C=C(/C(Br)=C\O)N(P)S | 0.31 |
| C/C(C(Br)C=O)=[N+](/[PH-])S | 0.73 |

| isomer | energy |
|---|---|
| CC(=O)C1CC=CCC1 | 0.00 |
| OC/C=C1\CC=CCC1 | 0.76 |
| C1=CC[C@@H]([C@@H]2CO2)CC1 | 1.21 |
| C=CCCC(=C)C1CO1 | 2.18 |